[R]CC=C=O with 1,3-butadiene ([4+2] cycloaddition): computed barriers against R (gas phase, no zero-point energy; relative to separate molecules; lowest routes found)

R = methoxymethyl: C=CC=C.COCCC=C=O → COCCC1CC=CCC1=O

barrier, reaction energy (kJ/mol)
- bromo  115 ± 9  -205 ± 3
- carboxy  125 ± 9  -208 ± 2
- cyclopropyl  130 ± 2  -200 ± 2
- methoxymethyl  135 ± 2  -198 ± 2
- chloromethyl  135 ± 3  -198 ± 3